Computed activation energies (electronic energies, gas phase; closed-shell steps only; machine-learned potential)

CC[CH:2](C=[CH2:1])[SH:3] → CC/[CH:2]=C\[CH2:1][SH:3] ([1,3] shift of a group): broken C2–S3; formed C1–S3; barrier 2.25 ± 0.02 eV

CCC([CH:2]=[CH2:1])[SH:3] → CC[C@H]1[C@@H:2]([CH3:1])[S:3]1 (rearrangement): broken S3–H4; formed C1–H4, C2–S3; barrier 2.35 ± 0.02 eV

CCC([CH:2]=[CH2:1])[SH:3] → CC[C@H]1[C@H:2]([CH3:1])[S:3]1 (rearrangement): broken S3–H4; formed C1–H4, C2–S3; barrier 2.36 ± 0.02 eV

S[CH:2](C=[CH2:1])[CH2:3][CH3:4] → S/[CH:2]=C/[CH3:1].[CH2:3]=[CH2:4] (loss of ethylene): broken C2–C3, C4–H5; formed C1–H5; barrier 2.63 ± 0.02 eV

C=C[CH:1]([SH:2])[CH2:3]C → C=C[CH:1]=[S:2].C[CH3:3] (loss of ethane): broken C1–C3, S2–H4; formed C3–H4; barrier 3.47 ± 0.02 eV

CC(C(=[CH2:3])[NH:4]C)[CH:2]=[CH2:1] → C[C@@H]1/C(=[N:4]/C)[CH2:3][C@H:2]1[CH3:1] (rearrangement): broken N4–H5; formed C1–H5, C2–C3; barrier 2.46 ± 0.02 eV

C=CC(C)C(=[CH2:1])[NH:2]C → C=CC(C)/C([CH3:1])=[N:2]\C ([1,3] hydrogen shift): broken N2–H3; formed C1–H3; barrier 2.76 ± 0.02 eV

CC(C(=[CH2:3])[NH:4]C)[CH:2]=[CH2:1] → CC1/C(=[N:4]/C)[CH2:3][CH2:1][CH2:2]1 (rearrangement): broken N4–H5; formed C1–C3, C2–H5; barrier 2.89 ± 0.09 eV

C=C(NC)[CH:3](C)[CH:2]=[CH2:1] → C=C(NC)[C:3]1(C)[CH2:1][CH2:2]1 (rearrangement): broken C3–H4; formed C1–C3, C2–H4; barrier 3.08 ± 0.02 eV

CN[C:3]([CH:2](C)C=[CH2:1])=[CH2:4] → CN[CH:3]1[C:2](C)=C[CH2:1][CH2:4]1 (rearrangement): broken C2–H5; formed C1–C4, C3–H5; barrier 3.30 ± 0.02 eV

CN[C:3]([CH:2](C)C=[CH2:1])=[CH2:4] → C/[CH:2]=C/[CH3:1].CN[C:3]#[CH:4] (fragmentation): broken C2–C3, C4–H5; formed C1–H5; barrier 3.38 ± 0.03 eV